Addition, calculated reaction energy (gas phase, electronic energies; relative to separate molecules; closed-shell steps only; ±0.8 kcal/mol)

reaction energy in kcal/mol
- Cc1nnc[nH]c1=O.ON=C1SS1 → CC1=NNC(C2(N=O)SS2)NC1=O: -4.5
- CC#CC1=NOS1.CCC#CCO → CC=C=C(CO)/C(C)=C/C1=NOS1: -43.3
- CC1=C(O)C1.NOC(=O)NS → C[C@@]1(O[C@H](NS)ON)C=C1O: 7.5
- FC1C=C1.NC1=CCP1N → N=C1[C@@H]([C@H]2C[C@@H]2F)CP1N: -43.8
- C#CC(O)CS.C=C/N=C(\C)F → C/C=N/[C@@](C)(F)C#C[C@H](O)CS: -21.0
- BC(=C)/C=C/C.SCC1=CCC1 → B[C@@](C)(/C=C/C)[C@@H]1CC=C1CS: -17.2
- CC=S.NNC1C=C1 → C[C@@H](S)[C@@H]1C=C1NN: -30.1
- CC1=C(O)C1.NOC(=O)NS → CC1=C(OC(O)(NS)ON)C1: 4.8
- C=COC(C)Br.N/C=C/Cl → C[C@H](Br)O[C@@H](C)N/C=C/Cl: -24.2
- C=COC(C)Br.N/C=C/Cl → C[C@@H](Br)OCC[C@H](Cl)C=N: -28.3
- N=CC(=O)O.O=c1osnc1C1CO1 → N=CC(=O)O[C@@]1(O)OSN=C1[C@H]1CO1: 6.2
- C#C[C@@H]1C[C@@H]1C.CPCl → C=C(CPCl)[C@@H]1C[C@@H]1C: -35.8
- C#CCCCS.O=CC1(Br)NN1 → C=C(CCCS)N1NC1(Br)C=O: -34.9
- BC(=C)/C=C/C.SCC1=CCC1 → BC(=C)[C@@H](C=C)[C@@H]1CC[C@H]1CS: -21.9
- C=C(C)/C=N\Cl.O/C=C(\O)S → CC(C)(/C=N\Cl)C(O)C(=O)S: -36.8